[3,3] sigmatropic shift, calculated reaction energy and barrier (gas phase, electronic energies; closed-shell steps only)

(reaction energy, barrier; kcal/mol)
N=C=NN1C=CCC1 → N#CNC1C=NCC1: -33 ± 1, 22 ± 1
CC(=O)ON1C=CCC1 → CC(=O)OC1C=NCC1: -39 ± 1, 25 ± 1
C#C[C@@H]1CC[C@@H]1C=O → C1=CCC/C=C\OC=1: +1 ± 1, 35 ± 1
C=CC(C)(F)N=C=N → C/C(F)=C\CNC#N: 0 ± 1, 35 ± 1
C=NOC(Br)(C=O)C(=C)C → C/C(CCN=O)=C(/Br)C=O: +4 ± 1, 40 ± 1
C#C[C@@H]1CC[C@@H]1C=O → C1=CCC/C=C/OC=1: +19 ± 1, 44 ± 1
N#C[CH-]Oc1ccccc1 → C#C[N-]C1C=CC=CC1=O: +40 ± 1, 52 ± 1
C[C@@]1([C@H]2C(=O)[C@@H]2N)C=C1Cl → CC1=C[C@]1(Cl)OC1=C[C@H]1N: +17 ± 1, 55 ± 1
C=CN1CSN=NC1Cl → Cl/C=N\N1CC=NCS1: -1 ± 1, 55 ± 2
CC(=O)O[CH-]C#N → C#C[N-]OC(C)=O: +54 ± 1, 63 ± 2